Calculated reactions, lowest barriers found (gas phase, no zero-point energy; relative to the pair in contact; from a machine-learned potential, ±0.03 eV)

reaction, reaction energy, barrier (eV)
CC#[O+].C[Si](C)(C)C1CN1>>CC(=O)C1C[NH+]1[Si](C)(C)C,-3.09,0.12
CC#[O+].C[Si](C)(C)C1CN1>>CC(C)=[O+][Si](C)(C)C1CN1,-2.51,0.48